Loss of methanethiol: 9 computed examples (gas phase, electronic energies; products apart; closed-shell steps only)

(barrier, reaction energy; kJ/mol)
C=C(C)/C(N)=C/CSC>>C=CC(=N)C(=C)C.CS  159 ± 3  95 ± 3
CSC(S)CO>>CS.OCC=S  163 ± 2  92 ± 2
CNCSC>>C=NC.CS  192 ± 2  81 ± 1
CSC(C)NC(C)=O>>C/C=N/C(C)=O.CS  250 ± 2  120 ± 2
CSC(C)NC(C)=O>>C=CNC(C)=O.CS  285 ± 2  98 ± 2
CSC(S)CO>>CS.O/C=C\S  297 ± 9  74 ± 2
CS[C@@]1(C)CC[C@]1(N)O>>C=C1CCC1(N)O.CS  329 ± 3  119 ± 3
CC(C)(N)C(=N)CS>>CC(C)(N)C#N.CS  414 ± 2  27 ± 2
C#CC(N)(C=C)CS>>C#CC(=N)C=C.CS  429 ± 2  66 ± 2